Loss of hydrogen bromide, calculated (electronic energies, gas phase; closed-shell steps only)

(barrier; kcal/mol)
CCC(=C=NC(=O)Br)N(O)S>>Br.CCC1=C(N=C=O)ON1S  20.7 ± 0.8
C=CN(C)C(C)(Br)C#CBr>>Br.C=CN(C)C(=C)C#CBr  20.8 ± 0.7
OC1=C[C@H](S)[C@@H](Br)N1>>Br.Oc1cc(S)c[nH]1  26.8 ± 0.6
BNO[C@](Br)(CCl)C[C@@H](C)O>>BNO/C(=C\Cl)CC(C)O.Br  39.9 ± 0.8
C=C=C1CC1(C)Br>>Br.C=C=C1C=C1C  60.3 ± 2.1
CC1(C)NCC(Br)OS1>>Br.C[C@]12C[C@H](CN1)OS2  64.8 ± 0.6